Calculated reactions, lowest barriers found (electronic energies, gas phase; reactants and products apart; closed-shell steps only; from a machine-learned potential)

C=CCC(=O)/C=C(\[O-])Cc1ccco1
1. O=C1C[CH-]CC1C(=O)Cc1ccco1; ΔE +168 ± 3 kJ/mol; Ea = 206 ± 3 kJ/mol

* * *

C=Cc1cccc([Si](C)(C)C)c1
1. C[Si](C)(C)C1=CC2=CCC2C=C1; ΔE +184 ± 4 kJ/mol; Ea = 257 ± 4 kJ/mol

* * *

C=CCc1cccc(C(N)=O)c1
1. C=C[C@@H]1[C@@H]2C=CC=C(C(N)=O)[C@H]12; ΔE +142 ± 4 kJ/mol; Ea = 322 ± 9 kJ/mol
2. C=CCc1ccccc1.N=C=O; ΔE +75 ± 4 kJ/mol; Ea = 337 ± 4 kJ/mol
3. C=C/C=C1/C=CC=C(C(N)=O)C1; ΔE +97 ± 4 kJ/mol; Ea = 394 ± 4 kJ/mol

* * *

BC(C)NO.CN(O)C(=N)N
1. BC(C)NOC(=N)N(C)O.N; ΔE -7 ± 3 kJ/mol; Ea = 201 ± 3 kJ/mol